Calculated reaction path (gas phase, no zero-point energy; ±0.6 kcal/mol)

ClC#C/C(Br)=N\C1CN1 → ClC1=C=C(Br)N=CCN1 ([1,5] shift of a group)

Start (Å)
Cl -2.9 2.8 1.0
C -2.3 1.4 0.5
C -1.7 0.3 0.1
C -1.3 -0.9 -0.3
Br -2.7 -2.2 -0.3
N -0.1 -1.3 -0.6
C 1.0 -0.5 -0.7
C 1.7 -0.2 0.6
N 1.0 0.9 -0.2
H 1.6 -0.7 -1.5
H 2.8 -0.2 0.6
H 1.3 -0.4 1.5
H 1.6 1.4 -0.7

Saddle point (Å), 22.8 kcal/mol above the start
Cl -1.4 2.8 0.7
C -1.2 1.1 0.3
C -1.9 0.1 0.2
C -1.4 -1.2 -0.3
Br -2.5 -2.7 -0.3
N -0.2 -1.4 -0.7
C 0.8 -0.4 -0.6
C 1.4 -0.0 0.7
N 0.6 0.9 -0.1
H 1.5 -0.4 -1.5
H 2.4 0.2 0.8
H 0.9 -0.4 1.6
H 1.1 1.7 -0.5

Product (Å), -23.5 kcal/mol from the start
Cl -1.4 2.9 -0.0
C -0.8 1.3 0.2
C -1.6 0.2 0.2
C -1.3 -1.0 -0.3
Br -2.2 -2.6 0.2
N -0.3 -1.2 -1.3
C 0.8 -0.8 -0.9
C 1.1 -0.1 0.4
N 0.5 1.2 0.5
H 1.6 -0.8 -1.7
H 2.2 0.0 0.6
H 0.7 -0.7 1.2
H 1.0 2.0 0.9

Bond lengths, start to saddle to product (Å; atoms in order): C7–N9 1.46, 1.49, 2.42; C2–N9 3.37, 1.84, 1.36


COCC[OH+]C(C)=O → C/C=[O+]/C.CC(=O)O (loss of acetic acid)

Start (Å)
C -1.0 -0.2 0.1
O 0.0 0.7 -0.5
C -0.4 -0.6 1.4
O 1.0 -0.8 1.1
C 1.8 -1.1 2.3
H -1.1 -1.0 -0.6
H -1.9 0.4 0.2
H 0.9 0.4 -0.1
H -0.5 0.2 2.1
H -0.9 -1.5 1.8
H 2.8 -1.2 1.9
H 1.8 -0.2 2.9
H 1.5 -2.0 2.8
C -1.1 1.2 -2.6
C 0.2 1.0 -2.0
O 1.4 1.1 -2.3
H -1.6 0.2 -2.7
H -0.9 1.6 -3.6
H -1.7 1.9 -2.1

Saddle point (Å), 38.7 kcal/mol above the start
C -0.5 -0.6 0.1
O 0.6 1.0 -1.2
C 0.1 -0.5 1.4
O 1.2 -1.2 1.7
C 1.1 -2.0 2.9
H -0.0 -1.2 -0.6
H -1.4 -0.0 -0.1
H 1.5 1.2 -1.2
H 0.3 0.6 1.2
H -0.7 -0.4 2.2
H 2.1 -2.4 3.0
H 0.9 -1.4 3.7
H 0.4 -2.8 2.8
C -1.3 1.5 -2.6
C 0.1 1.7 -2.3
O 0.9 2.4 -3.0
H -1.5 0.4 -2.8
H -1.6 2.1 -3.5
H -1.9 1.8 -1.8

Product (Å), -10.2 kcal/mol from the start
C -0.6 -1.2 -0.3
O 0.9 1.6 -0.9
C -0.2 -1.4 1.1
O 0.4 -2.4 1.5
C 0.9 -2.6 2.8
H -0.4 -2.1 -0.9
H -1.7 -1.0 -0.3
H 1.8 1.8 -0.7
H -0.2 -0.3 -0.6
H -0.5 -0.6 1.9
H 1.9 -2.5 2.8
H 0.4 -1.8 3.5
H 0.5 -3.5 3.1
C -0.9 2.5 -2.2
C 0.5 2.6 -1.7
O 1.3 3.5 -2.0
H -1.0 1.6 -2.8
H -1.1 3.3 -2.9
H -1.6 2.5 -1.4

Changing bonds at start, saddle and product (Å; atoms numbered as listed): C1–O2 1.48, 2.37, 3.24; C3–H9 1.09, 1.15, 2.05; C1–H9 2.17, 1.78, 1.10


O=C[C@H]1O[C@@]12CN2 → C=N.O=C=CC=O

Start (Å)
O -1.6 -1.9 0.2
C -1.5 -1.1 -0.7
C -1.0 0.3 -0.4
O -1.0 0.7 1.0
C 0.2 0.5 0.4
C 1.4 -0.1 0.8
N 1.4 1.3 0.4
H -1.7 -1.3 -1.7
H -1.3 1.1 -1.1
H 1.6 -0.3 1.9
H 1.9 -0.8 0.1
H 1.7 1.5 -0.5

Saddle point (Å), 36.7 kcal/mol above the start
O -0.5 -2.1 -0.6
C -1.0 -1.1 -1.1
C -0.9 0.3 -0.6
O -1.0 1.2 1.4
C -0.1 0.7 0.6
C 1.1 -0.1 1.1
N 1.3 1.2 0.5
H -1.6 -1.2 -2.0
H -1.5 1.0 -1.0
H 1.2 -0.1 2.2
H 1.4 -1.0 0.6
H 1.6 1.1 -0.5

Product (Å), -29.9 kcal/mol from the start
O -0.6 -1.0 -1.5
C -1.0 0.1 -1.8
C -1.5 1.1 -0.9
O -1.7 0.6 1.6
C -1.6 0.9 0.4
C 2.1 -0.9 1.6
N 1.3 -0.3 0.8
H -1.0 0.4 -2.8
H -1.8 2.1 -1.2
H 2.5 -0.4 2.5
H 2.3 -2.0 1.5
H 0.9 -0.9 0.1

Changing bonds at start, saddle and product (Å; atoms numbered as listed): C3–O4 1.45, 2.17, 2.48; C5–C6 1.45, 1.52, 4.20; C5–N7 1.41, 1.48, 3.09